Isomers by computed energy, kcal/mol (gas phase, no zero-point energy; best shapes found; ±0.7 kcal/mol)

| isomer | energy |
|---|---|
| CC(F)=C=C(C)C(=O)C#N | 0.0 |
| C/C(C1=C(F)C1)=C(/O)C#N | 28.4 |
| CC#CC(C)(F)N=C=C=O | 46.3 |
| CC1=C2C(=NC2(C)F)C1=O | 50.4 |